Easiest reactions found, calculated (gas phase, electronic energies; reactants and products apart; closed-shell steps only)

{
  "reactant": "CC1(C)SC1(C)CF",
  "reactions_kcal_mol": [
    {
      "product": "CC(C)=[S+][C-](C)CF",
      "barrier": 54,
      "reaction_energy": 41,
      "error": 1,
      "type": "ring opening"
    },
    {
      "product": "C=C(C)C(C)(S)CF",
      "barrier": 57,
      "reaction_energy": 7,
      "error": 1
    },
    {
      "product": "C=C(CF)C(C)(C)S",
      "barrier": 61,
      "reaction_energy": 8,
      "error": 1
    },
    {
      "product": "C/C(=C\\F)C(C)(C)S",
      "barrier": 62,
      "reaction_energy": 6,
      "error": 1
    },
    {
      "product": "CC(C)(C)C(=S)CF",
      "barrier": 63,
      "reaction_energy": 6,
      "error": 1
    },
    {
      "product": "CSC(CF)=C(C)C",
      "barrier": 77,
      "reaction_energy": 8,
      "error": 2
    },
    {
      "product": "C[C@H]1CS[C@]1(C)CF",
      "barrier": 87,
      "reaction_energy": 3,
      "error": 1
    }
  ]
}

{
  "reactant": "C[C@H]1C[C@H](F)S1.FC1=COCN1",
  "reactions_kcal_mol": [
    {
      "product": "C[C@@H](C[C@H](F)[S-])[C@@H]1OC[NH+]=C1F",
      "barrier": 60,
      "reaction_energy": 22,
      "error": 1
    }
  ]
}

{
  "reactant": "C[C@H](N)[C@]1(C)NN1C",
  "reactions_kcal_mol": [
    {
      "product": "C[N-]/[NH+]=C(/C)C(C)N",
      "barrier": 42,
      "reaction_energy": 9,
      "error": 1,
      "type": "ring opening"
    },
    {
      "product": "C[C-](N)C1(C)[NH2+]N1C",
      "barrier": 80,
      "reaction_energy": 79,
      "error": 1,
      "type": "[1,3] hydrogen shift"
    }
  ]
}

{
  "reactant": "CSC1(C)C(=S)CC=C1O",
  "reactions_kcal_mol": [
    {
      "product": "C=S.CC1=C(S)CC=C1O",
      "barrier": 36,
      "reaction_energy": 28,
      "error": 1
    },
    {
      "product": "C=S.CC1=C(O)CCC1=S",
      "barrier": 38,
      "reaction_energy": 17,
      "error": 1
    },
    {
      "product": "CS[C@]1(C)C(=O)[C@@H]2C[C@@]21S",
      "barrier": 58,
      "reaction_energy": 21,
      "error": 1
    },
    {
      "product": "CSC(C)C(=S)CC=C=O",
      "barrier": 86,
      "reaction_energy": 17,
      "error": 1
    }
  ]
}

{
  "reactant": "CCCO/C(O)=C(\\C)O",
  "reactions_kcal_mol": [
    {
      "product": "CC(O)=C=O.CCCO",
      "barrier": 47,
      "reaction_energy": 26,
      "error": 1
    },
    {
      "product": "CCCOC(=O)C(C)O",
      "barrier": 56,
      "reaction_energy": -27,
      "error": 1
    }
  ]
}

{
  "reactant": "COCc1ccc(NC(C)=O)s1",
  "reactions_kcal_mol": [
    {
      "product": "COCc1ccc(/N=C(\\C)O)s1",
      "barrier": 43,
      "reaction_energy": 10,
      "error": 1,
      "type": "[1,3] hydrogen shift"
    },
    {
      "product": "C=O.CC(=O)Nc1ccc(C)s1",
      "barrier": 75,
      "reaction_energy": 8,
      "error": 2,
      "type": "loss of formaldehyde"
    },
    {
      "product": "C.COCc1ccc(N=C=O)s1",
      "barrier": 85,
      "reaction_energy": 17,
      "error": 1,
      "type": "loss of methane"
    },
    {
      "product": "COCc1ccc(/N=C(/C)[O-])[sH+]1",
      "barrier": 85,
      "reaction_energy": 60,
      "error": 1,
      "type": "[1,3] hydrogen shift"
    }
  ]
}

{
  "reactant": "[SiH3]c1ccc(C2CO2)s1",
  "reactions_kcal_mol": [
    {
      "product": "O=CCc1ccc([SiH3])s1",
      "barrier": 49,
      "reaction_energy": -22,
      "error": 2
    },
    {
      "product": "CC(=O)c1ccc([SiH3])s1",
      "barrier": 63,
      "reaction_energy": -32,
      "error": 2
    },
    {
      "product": "[SiH3]c1ccc(C2[CH-][OH+]2)s1",
      "barrier": 72,
      "reaction_energy": 65,
      "error": 1,
      "type": "[1,2] hydrogen shift"
    },
    {
      "product": "O=C/C=C1\\CC=C([SiH3])S1",
      "barrier": 74,
      "reaction_energy": -9,
      "error": 2
    },
    {
      "product": "C1=C[SiH2]SC(C2CO2)=C1",
      "barrier": 98,
      "reaction_energy": -6,
      "error": 1
    }
  ]
}

{
  "reactant": "CCC1=C(O)[C@](C)([C@@H](C)S)C1",
  "reactions_kcal_mol": [
    {
      "product": "C=C(CC)/C(O)=C(/C)C(C)S",
      "barrier": 41,
      "reaction_energy": -2,
      "error": 1,
      "type": "ring opening"
    },
    {
      "product": "CCC(=C=O)C[C@@H](C)[C@@H](C)S",
      "barrier": 77,
      "reaction_energy": -5,
      "error": 1
    },
    {
      "product": "CC=C=C(O)C(C)(C)C(C)S",
      "barrier": 106,
      "reaction_energy": 13,
      "error": 1
    }
  ]
}

{
  "reactant": "COC#CC(C)C=O",
  "reactions_kcal_mol": [
    {
      "product": "COc1cc(C)co1",
      "barrier": 45,
      "reaction_energy": -43,
      "error": 1
    },
    {
      "product": "COC1=C=C(C)CO1",
      "barrier": 52,
      "reaction_energy": 4,
      "error": 1
    },
    {
      "product": "CC=C=C(C=O)OC",
      "barrier": 53,
      "reaction_energy": -12,
      "error": 1,
      "type": "[1,3] shift of a group"
    },
    {
      "product": "COC1=C=CC(C)O1",
      "barrier": 62,
      "reaction_energy": 5,
      "error": 1
    },
    {
      "product": "COC#C/C(C)=C/O",
      "barrier": 69,
      "reaction_energy": 4,
      "error": 1,
      "type": "[1,3] hydrogen shift"
    },
    {
      "product": "COC#C/C(C)=C\\O",
      "barrier": 71,
      "reaction_energy": 0,
      "error": 1,
      "type": "[1,3] hydrogen shift"
    }
  ]
}

{
  "reactant": "C[C@H]1C[C@@H]2S[C@@H](C)N[C@@H]2O1",
  "reactions_kcal_mol": [
    {
      "product": "C/C=N\\[C@@H]1O[C@@H](C)C[C@@H]1S",
      "barrier": 46,
      "reaction_energy": 18,
      "error": 1
    },
    {
      "product": "C[C@H]1N=C[C@H](C[C@H](C)O)S1",
      "barrier": 57,
      "reaction_energy": 7,
      "error": 1
    },
    {
      "product": "C=CC[C@@H]1S[C@@H](C)N[C@@H]1O",
      "barrier": 70,
      "reaction_energy": 14,
      "error": 1
    },
    {
      "product": "C=CS[C@H]1C[C@H](C)O[C@H]1N",
      "barrier": 75,
      "reaction_energy": 19,
      "error": 1
    },
    {
      "product": "C/C=C\\[C@@H]1S[C@@H](C)N[C@@H]1O",
      "barrier": 88,
      "reaction_energy": 14,
      "error": 1
    }
  ]
}

{
  "reactant": "CO/C(=C/F)C1=C(C)C1",
  "reactions_kcal_mol": [
    {
      "product": "C=C1C/C1=C(/CF)OC",
      "barrier": 46,
      "reaction_energy": -4,
      "error": 1,
      "type": "[1,5] hydrogen shift"
    },
    {
      "product": "C=[O+][C-](CF)C1=C(C)C1",
      "barrier": 54,
      "reaction_energy": 34,
      "error": 1,
      "type": "[1,4] hydrogen shift"
    }
  ]
}

{
  "reactant": "C=CC(C)C#COCCO",
  "reactions_kcal_mol": [
    {
      "product": "C=CC(C)C=C=O.C=CO",
      "barrier": 36,
      "reaction_energy": -18,
      "error": 1
    },
    {
      "product": "C=CC(C)C=C1OCCO1",
      "barrier": 57,
      "reaction_energy": -37,
      "error": 1
    },
    {
      "product": "C[C@H]1C2=C(OCCO)C[C@@H]21",
      "barrier": 62,
      "reaction_energy": 30,
      "error": 2
    },
    {
      "product": "C=C[C@H](C)[C@@H]1[C]OCCO1",
      "barrier": 65,
      "reaction_energy": 13,
      "error": 1
    },
    {
      "product": "C=CC(C)C(=C=O)CCO",
      "barrier": 66,
      "reaction_energy": -37,
      "error": 1,
      "type": "[1,3] shift of a group"
    },
    {
      "product": "C=C/C(C)=C\\[C]OCCO",
      "barrier": 67,
      "reaction_energy": 15,
      "error": 1,
      "type": "[1,2] hydrogen shift"
    },
    {
      "product": "C=COC#CC(C)C=C.O",
      "barrier": 77,
      "reaction_energy": 13,
      "error": 1,
      "type": "loss of water"
    },
    {
      "product": "C=CC(C)C#COC.C=O",
      "barrier": 113,
      "reaction_energy": 22,
      "error": 1,
      "type": "loss of formaldehyde"
    }
  ]
}